Calculated start, saddle point and product (gas phase, no zero-point energy; machine-learned potential, ±0.7 kcal/mol)

CC#C[C@](N)(CC)[C@@H](N)C=O → CC=C=C(N)CC.N=CC=O

Start (Å)
C -2.776 -1.782 -1.826
C -1.810 -0.915 -1.158
C -1.004 -0.199 -0.617
C 0.019 0.605 0.061
N -0.563 1.912 0.385
C 1.193 0.835 -0.911
C 2.350 1.640 -0.334
C 0.467 -0.159 1.362
N -0.579 -0.413 2.322
C 1.123 -1.469 0.992
O 0.606 -2.543 1.177
H -3.515 -1.192 -2.366
H -3.296 -2.408 -1.104
H -2.272 -2.432 -2.539
H -1.507 1.808 0.729
H -0.019 2.383 1.098
H 0.773 1.363 -1.767
H 1.548 -0.128 -1.276
H 3.076 1.855 -1.115
H 2.008 2.596 0.062
H 2.873 1.108 0.459
H 1.237 0.468 1.825
H -1.106 -1.228 2.033
H -1.211 0.371 2.389
H 2.114 -1.397 0.516

Saddle point (Å), 47.5 kcal/mol above the start
C -3.076 -1.405 -1.008
C -1.898 -0.771 -0.363
C -1.017 0.113 -0.552
C 0.083 0.900 -0.475
N -0.018 2.250 -0.130
C 1.321 0.499 -1.245
C 2.595 1.240 -0.860
C 0.037 -0.507 1.983
N -1.080 -1.231 2.009
C 1.255 -1.055 1.421
O 1.335 -2.107 0.810
H -3.717 -0.654 -1.468
H -3.665 -1.970 -0.289
H -2.747 -2.095 -1.784
H -0.801 2.468 0.465
H 0.839 2.652 0.213
H 1.114 0.688 -2.302
H 1.452 -0.576 -1.137
H 3.436 0.838 -1.422
H 2.530 2.304 -1.092
H 2.826 1.130 0.199
H 0.097 0.460 2.470
H -1.496 -1.342 0.888
H -1.824 -0.728 2.485
H 2.147 -0.423 1.582

Product (Å), 19.0 kcal/mol from the start
C -2.641 -1.525 -1.450
C -1.608 -1.167 -0.418
C -0.838 -0.108 -0.479
C -0.118 0.984 -0.635
N -0.569 2.258 -0.222
C 1.192 0.982 -1.376
C 2.339 1.633 -0.606
C 0.292 -0.718 2.339
N -0.693 -1.209 2.974
C 1.112 -1.592 1.431
O 0.883 -2.759 1.241
H -2.683 -0.779 -2.240
H -3.626 -1.606 -0.990
H -2.412 -2.494 -1.895
H -1.395 2.210 0.352
H 0.145 2.802 0.238
H 1.049 1.518 -2.318
H 1.444 -0.048 -1.622
H 3.271 1.534 -1.160
H 2.171 2.700 -0.454
H 2.481 1.169 0.370
H 0.610 0.326 2.403
H -1.499 -1.851 0.422
H -1.141 -0.493 3.544
H 1.965 -1.088 0.948

Bond lengths, start to saddle to product (Å; atoms in order): C4–C8 1.57, 2.83, 3.45; N9–H23 1.01, 1.20, 2.75; C2–H23 3.28, 1.43, 1.09


CC[C@H]1C=C[C@@H](S)C1 → CC[C@@H]1C[C@@H]2S[C@@H]2C1

Start (Å)
C -1.547 -0.960 1.824
C -0.174 -0.470 1.389
C -0.242 0.702 0.404
C 1.118 1.290 0.142
C 1.552 1.058 -1.099
C 0.553 0.271 -1.893
S 1.188 -1.395 -2.306
C -0.713 0.304 -1.012
H -2.150 -1.261 0.968
H -2.087 -0.174 2.351
H -1.467 -1.818 2.491
H 0.399 -0.164 2.267
H 0.385 -1.286 0.924
H -0.911 1.456 0.828
H 1.687 1.798 0.907
H 2.515 1.339 -1.498
H 0.366 0.700 -2.877
H 1.576 -1.715 -1.067
H -1.244 -0.645 -1.033
H -1.384 1.070 -1.400

Saddle point (Å), 55.5 kcal/mol above the start
C -1.740 -0.894 1.754
C -0.286 -0.691 1.351
C -0.106 0.483 0.396
C 1.361 0.819 0.109
C 1.514 1.146 -1.244
C 0.505 0.352 -1.972
S 1.540 -1.169 -2.021
C -0.692 0.255 -1.023
H -2.366 -1.090 0.883
H -2.133 -0.007 2.253
H -1.846 -1.736 2.434
H 0.318 -0.516 2.246
H 0.104 -1.593 0.876
H -0.576 1.360 0.848
H 2.032 1.169 0.880
H 2.370 1.604 -1.717
H 0.288 0.653 -2.993
H 1.736 -0.366 -0.366
H -1.183 -0.711 -1.115
H -1.417 1.033 -1.267

Product (Å), -2.6 kcal/mol from the start
C -1.658 -1.245 1.533
C -0.226 -0.903 1.146
C -0.103 0.451 0.449
C 1.362 0.896 0.225
C 1.653 0.695 -1.246
C 0.373 0.468 -1.955
S 1.458 -0.992 -1.902
C -0.758 0.509 -0.952
H -2.299 -1.346 0.658
H -2.087 -0.470 2.170
H -1.701 -2.187 2.078
H 0.390 -0.876 2.048
H 0.188 -1.682 0.506
H -0.595 1.181 1.097
H 1.472 1.962 0.441
H 2.448 1.259 -1.712
H 0.217 0.866 -2.948
H 2.057 0.358 0.868
H -1.476 -0.295 -1.110
H -1.292 1.453 -1.085

Changing bonds at start, saddle and product (Å; atoms numbered as listed): S7–H18 1.34, 1.85, 3.14; C4–H18 3.27, 1.33, 1.09; C5–S7 2.76, 2.44, 1.82